Dissociation, calculated barrier and reaction energy (electronic energies, gas phase; products in contact; closed-shell steps only; from a machine-learned potential)

barrier, reaction energy in kJ/mol
- CSSS/C(=C\O)OO → CSS[S+]=C=CO.[O-]O: 317 ± 9, +311 ± 9
- OCON=S → N#[S+].[O-]CO: 145 ± 8, +143 ± 8
- C=CCOONC(=C)OC → C=C([NH+]=O)OC.C=CC[O-]: 67 ± 9, -33 ± 3
- CNC(C)SC(C)=O → C/C=[NH+]/C.CC([O-])=S: 143 ± 2, +76 ± 2
- CNCS/C(N)=N/C1=CC1 → C=[NH+]C.N/C([S-])=N\C1=CC1: 149 ± 3, +84 ± 3
- C=C1CN1SC#C/N=C\C → C=C1C[N-]1.CC=[N+]=C=C=S: 146 ± 9, +133 ± 9